Easiest reactions found, calculated (electronic energies, gas phase; reactants and products apart; closed-shell steps only; from a machine-learned potential)

Reactions of CNC1(F)CSCON1
1. C/N=C1/CSCON1.F; energy change +47 ± 3 kJ/mol, barrier 131 ± 3 kJ/mol
2. C/N=C1\CSCON1.F; energy change +47 ± 3 kJ/mol, barrier 156 ± 3 kJ/mol
3. CNC1=CSCON1.F; energy change +69 ± 3 kJ/mol, barrier 184 ± 3 kJ/mol
4. C/N=C(/F)CSCON; energy change +52 ± 3 kJ/mol, barrier 242 ± 3 kJ/mol
5. CNC(N)(F)CSC=O; energy change -191 ± 3 kJ/mol, barrier 257 ± 9 kJ/mol
6. CN1CONC1(F)CS; energy change +17 ± 3 kJ/mol, barrier 306 ± 3 kJ/mol
7. CNC1(F)C[S+]=CO[N-]1.[H][H]; energy change +253 ± 3 kJ/mol, barrier 325 ± 3 kJ/mol

---

Reactions of C#CSCC.CCONC#N
1. C#CSCC.CCON=C=N; energy change +25 ± 3 kJ/mol, barrier 231 ± 4 kJ/mol

---

Reactions of CC(C)/N=C/S.CCN1CC1=O
1. CCN(C)C(=O)S/C=N/C(C)C; energy change -222 ± 4 kJ/mol, barrier 161 ± 4 kJ/mol

---

Reactions of C=C=C([SiH3])OC1(C)NO1
1. C=C=C(OC(C)=O)[SiH2]N; energy change -383 ± 3 kJ/mol, barrier 111 ± 3 kJ/mol

---

Reactions of CB1CCN=C1N
1. C[BH-]1CC=NC1=[NH2+]; energy change +58 ± 2 kJ/mol, barrier 190 ± 2 kJ/mol
2. CB1CCNC1=N; energy change +15 ± 2 kJ/mol, barrier 216 ± 2 kJ/mol
3. C/B=C/C/N=C/N; energy change +187 ± 2 kJ/mol, barrier 233 ± 2 kJ/mol
4. C=BCC/N=C/N; energy change +180 ± 2 kJ/mol, barrier 252 ± 2 kJ/mol
5. C[B-]1=CCNC1=[NH2+]; energy change +30 ± 2 kJ/mol, barrier 283 ± 2 kJ/mol
6. C[B-]1=C(N)[NH+]=CC1; energy change +91 ± 2 kJ/mol, barrier 284 ± 3 kJ/mol
7. CBCCN=C=N; energy change +111 ± 2 kJ/mol, barrier 356 ± 9 kJ/mol

---

Reactions of CC1=C([SiH3])SCNC1
1. C=NC/C(C)=C(/[SiH3])S; energy change +75 ± 2 kJ/mol, barrier 178 ± 2 kJ/mol
2. C=C(C)C([SiH3])=S.C=N; energy change +148 ± 2 kJ/mol, barrier 181 ± 2 kJ/mol
3. C=NCC(C)C([SiH3])=S; energy change +78 ± 2 kJ/mol, barrier 248 ± 2 kJ/mol
4. C=C(C)C([SiH3])SC=N; energy change +45 ± 2 kJ/mol, barrier 329 ± 2 kJ/mol

---

Reactions of C=C=NCCCC
1. C=CCC.CC#N; energy change -33 ± 2 kJ/mol, barrier 167 ± 2 kJ/mol
2. C=CC.C=CN=C; energy change +84 ± 2 kJ/mol, barrier 231 ± 2 kJ/mol
3. CCCC1N=C1C; energy change +25 ± 2 kJ/mol, barrier 374 ± 2 kJ/mol

---

Reactions of CSC(N)Cl.O=C=C1COC1
1. CSC(Cl)NC(O)=C1COC1; energy change -74 ± 3 kJ/mol, barrier 108 ± 3 kJ/mol
2. NC(Cl)SCC(=O)C1COC1; energy change -142 ± 3 kJ/mol, barrier 257 ± 3 kJ/mol
3. NC(Cl)SCC(O)=C1COC1; energy change -103 ± 3 kJ/mol, barrier 290 ± 3 kJ/mol